Computed reactions, easiest found (electronic energies, gas phase; products apart; closed-shell steps only)

Reactions of CC(Cl)C1CC1
* C=CC1CC1.Cl, reaction energy 20.9 ± 0.4 kcal/mol; barrier 50.5 ± 0.4 kcal/mol  (loss of hydrogen chloride)
* C[C@H]1CC[C@@H]1Cl, reaction energy -3.2 ± 0.4 kcal/mol; barrier 57.3 ± 0.4 kcal/mol
* C/C=C\CCCl, reaction energy -3.8 ± 0.4 kcal/mol; barrier 62.7 ± 0.4 kcal/mol
* CC=C1CC1.Cl, reaction energy 30.2 ± 0.4 kcal/mol; barrier 65.0 ± 0.4 kcal/mol  (loss of hydrogen chloride)
* ClCCC1CC1, reaction energy 2.8 ± 0.4 kcal/mol; barrier 69.9 ± 0.5 kcal/mol
* C=CCC(C)Cl, reaction energy -5.2 ± 0.4 kcal/mol; barrier 70.5 ± 0.5 kcal/mol
* C=C(C)C(C)Cl, reaction energy -7.4 ± 0.4 kcal/mol; barrier 71.7 ± 2.0 kcal/mol
* CC/C=C(\C)Cl, reaction energy -6.1 ± 0.4 kcal/mol; barrier 80.0 ± 2.0 kcal/mol

Reactions of CP(C)CC(Cl)CN
* CP(C)/C=C/CN.Cl, reaction energy 19.7 ± 0.6 kcal/mol; barrier 53.0 ± 0.6 kcal/mol  (loss of hydrogen chloride)
* CP(C)C/C=C/N.Cl, reaction energy 15.3 ± 0.6 kcal/mol; barrier 55.7 ± 0.6 kcal/mol  (loss of hydrogen chloride)
* CP(C)C[C-](Cl)C[NH3+], reaction energy 64.0 ± 0.6 kcal/mol; barrier 67.7 ± 0.6 kcal/mol  ([1,3] hydrogen shift)

Reactions of CC(C)(C)CCCl
* C=CC(C)(C)C.Cl, reaction energy 18.4 ± 0.5 kcal/mol; barrier 59.1 ± 0.5 kcal/mol  (loss of hydrogen chloride)
* CC(Cl)C(C)(C)C, reaction energy -2.4 ± 0.5 kcal/mol; barrier 68.9 ± 0.5 kcal/mol
* CC1(C)CCC1.Cl, reaction energy 22.1 ± 0.5 kcal/mol; barrier 85.4 ± 0.6 kcal/mol  (loss of hydrogen chloride)
* C=C(C)C.CCCl, reaction energy 21.9 ± 0.5 kcal/mol; barrier 109.7 ± 0.5 kcal/mol
* CC(C)(C)/C=C\Cl.[H][H], reaction energy 38.2 ± 0.5 kcal/mol; barrier 114.8 ± 0.5 kcal/mol  (loss of hydrogen)

Reactions of CP(C)C(Cl)CCCl
* CP(C)/C=C/CCl.Cl, reaction energy 19.7 ± 0.6 kcal/mol; barrier 46.0 ± 0.6 kcal/mol  (loss of hydrogen chloride)
* CC(CCCl)P(C)Cl, reaction energy -14.8 ± 0.6 kcal/mol; barrier 57.9 ± 0.6 kcal/mol
* C=CC(Cl)P(C)C.Cl, reaction energy 20.5 ± 0.6 kcal/mol; barrier 62.9 ± 0.6 kcal/mol  (loss of hydrogen chloride)
* C=C.CP(C)C(Cl)Cl, reaction energy 31.6 ± 0.6 kcal/mol; barrier 88.7 ± 0.6 kcal/mol  (loss of ethylene)
* CP1CCCC1Cl.Cl, reaction energy 4.2 ± 0.6 kcal/mol; barrier 89.7 ± 0.6 kcal/mol  (loss of hydrogen chloride)
* C=PC.ClCCCCl, reaction energy 31.1 ± 0.6 kcal/mol; barrier 97.2 ± 0.6 kcal/mol

Reactions of CC(Cl)P(C)C
* C=CP(C)C.Cl, reaction energy 20.8 ± 0.4 kcal/mol; barrier 57.0 ± 0.4 kcal/mol  (loss of hydrogen chloride)
* CC(C)P(C)Cl, reaction energy -15.7 ± 0.4 kcal/mol; barrier 57.4 ± 0.4 kcal/mol

Reactions of NCC(Cl)c1ccc(N)cc1
* Nc1ccc([C-](Cl)C[NH3+])cc1, reaction energy 60.8 ± 0.8 kcal/mol; barrier 66.5 ± 0.8 kcal/mol  ([1,3] hydrogen shift)
* N=C1C=CC(C(Cl)CN)=CC1, reaction energy 27.1 ± 0.8 kcal/mol; barrier 80.8 ± 0.8 kcal/mol  (hydrogen shift)
* NC1=C[C@H]2NC[C@H](Cl)[C@@H]2C=C1, reaction energy 29.2 ± 0.8 kcal/mol; barrier 82.2 ± 0.8 kcal/mol
* C=N.Nc1ccc(CCl)cc1, reaction energy 24.6 ± 0.8 kcal/mol; barrier 104.7 ± 0.8 kcal/mol

Reactions of CC(=O)CC(C)Cl
* C/C=C/C(C)=O.Cl, reaction energy 17.0 ± 0.5 kcal/mol; barrier 54.4 ± 0.5 kcal/mol  (loss of hydrogen chloride)
* C=CCC(C)=O.Cl, reaction energy 21.8 ± 0.5 kcal/mol; barrier 54.9 ± 0.5 kcal/mol  (loss of hydrogen chloride)
* C/C(O)=C\C(C)Cl, reaction energy 10.8 ± 0.5 kcal/mol; barrier 67.4 ± 0.5 kcal/mol  ([1,3] hydrogen shift)
* CC(=O)CCCCl, reaction energy 0.8 ± 0.5 kcal/mol; barrier 76.6 ± 0.5 kcal/mol
* C=C(C)Cl.C[C]O, reaction energy 80.4 ± 0.5 kcal/mol; barrier 89.2 ± 0.5 kcal/mol
* C=C=O.CC(C)Cl, reaction energy 27.0 ± 0.5 kcal/mol; barrier 92.1 ± 0.5 kcal/mol  (loss of ketene)

Reactions of CC(=O)CCC(Cl)C(C)(C)C
* CC(=O)C/C=C/C(C)(C)C.Cl, reaction energy 19.5 ± 0.8 kcal/mol; barrier 53.5 ± 0.8 kcal/mol  (loss of hydrogen chloride)
* CC(=O)CCC(C)C(C)(C)Cl, reaction energy 0.1 ± 0.8 kcal/mol; barrier 61.4 ± 0.8 kcal/mol
* C=C(O)CCC(Cl)C(C)(C)C, reaction energy 13.4 ± 0.8 kcal/mol; barrier 70.5 ± 0.8 kcal/mol  ([1,3] hydrogen shift)
* C/C(O)=C\CC(Cl)C(C)(C)C, reaction energy 11.8 ± 0.8 kcal/mol; barrier 71.7 ± 0.8 kcal/mol  ([1,3] hydrogen shift)
* C[C@H]1CC[C@H](Cl)C(C)(C)CO1, reaction energy 7.6 ± 0.8 kcal/mol; barrier 116.4 ± 2.1 kcal/mol